[1,3] hydrogen shift, calculated barrier (gas phase, electronic energies; closed-shell steps only; ±0.6 kcal/mol)

(barrier; kcal/mol)
- [BH3-]/[O+]=C/CC#CC → BOCCC#CC: 14.9
- CNC1=NOCOC1 → C/N=C1\COCON1: 50.5
- CNC1CN(CO)C1 → C[NH2+]C1[CH-]N(CO)C1: 76.7
- CS/C(C)=C1/CN=N1 → CSC(C)C1=CN=N1: 81.0
- CSC(C)/C(C)=C(\C)O → CS[C@H](C)[C@@H](C)C(C)=O: 60.2
- C=C1C=CC(=[O+]C)C=C1 → C/[O+]=C1\C=C=C(C)C=C1: 80.8